Computed reactions, easiest found (electronic energies, gas phase)

reaction, reaction energy, barrier (kJ/mol)
FC1(S)N2C3(Cl)C=P213>>F/C(S)=[N+]1/[P-]C=C1Cl,51 ± 2,83 ± 2
FC1(S)N2C3(Cl)C=P213>>FC(=S)P12=NC1(Cl)C2,-108 ± 2,97 ± 2
FC1(S)N2C3(Cl)C=P213>>FC1(S)N=C(Cl)C=P1,-133 ± 2,101 ± 9
FC1(S)N2C3(Cl)C=P213>>FC(=S)P12=CC1(Cl)N2,-85 ± 2,140 ± 2